Easiest reactions found, calculated (gas phase, electronic energies; relative to separate molecules; from a machine-learned potential, ±0.8 kcal/mol)

reaction, barrier, reaction energy (kcal/mol)
N=CCCCl.O=C1OCSO1>>O=C(/N=C/CCCl)OSCO,30.9,-11.1
N=CCCCl.O=C1OCSO1>>OC1(/N=C\CCCl)OCSO1,38.1,1.4
N=CCCCl.O=C1OCSO1>>N=C(CCCl)C1(O)OCSO1,79.7,-4.1